Substituent effects on [R]C=N with furan (addition), computed (electronic energies, gas phase; relative to separate molecules; closed-shell steps only; lowest routes found; from a machine-learned potential, ±0.6 kcal/mol)

R = fluoro: N=CF.c1ccoc1 → N=C(F)C1C=CCO1

R,barrier / kcal/mol,reaction energy / kcal/mol
chloro,49.9,-7.0
silyl,51.3,-10.0
fluoro,51.3,-7.0
2-oxopropyl,52.6,-8.6
cyclopropyl,56.2,-8.0